Computed reactions, easiest found (gas phase, no zero-point energy; relative to separate molecules; products apart, ions in contact)

{"reactant": "N.O=C=CC(F)(F)F", "reactions_kcal_mol": [{"product": "N/C(O)=C/C(F)(F)F", "barrier": 23.5, "reaction_energy": -19.7, "error": 0.6, "type": "addition"}, {"product": "NC(=O)CC(F)(F)F", "barrier": 35.4, "reaction_energy": -39.3, "error": 0.6, "type": "addition"}, {"product": "F.NC(F)(F)C=C=O", "barrier": 81.7, "reaction_energy": -2.6, "error": 0.6}]}
{"reactant": "CC(=O)CC=C=O.N", "reactions_kcal_mol": [{"product": "CC(=O)C/C=C(\\N)O", "barrier": 27.9, "reaction_energy": -15.4, "error": 0.6, "type": "addition"}, {"product": "CC(=O)CCC(N)=O", "barrier": 37.5, "reaction_energy": -40.0, "error": 0.6, "type": "addition"}, {"product": "C.NC(=O)CC=C=O", "barrier": 70.6, "reaction_energy": -10.9, "error": 0.6}]}
{"reactant": "N.O=C=Cc1ccc(F)cc1", "reactions_kcal_mol": [{"product": "NC(=O)Cc1ccc(F)cc1", "barrier": 36.5, "reaction_energy": -36.2, "error": 0.8, "type": "addition"}, {"product": "NC1(F)C=CC(C=C=O)=CC1", "barrier": 68.4, "reaction_energy": 9.0, "error": 0.8, "type": "addition"}, {"product": "N[C@H]1C=C(F)C=C[C@@H]1C=C=O", "barrier": 72.5, "reaction_energy": 23.1, "error": 0.8, "type": "addition"}, {"product": "N[C@H]1C=C(C=C=O)C=C[C@@H]1F", "barrier": 74.8, "reaction_energy": 18.4, "error": 0.8, "type": "addition"}, {"product": "NC1(C=C=O)C=CC(F)=CC1", "barrier": 75.4, "reaction_energy": 21.2, "error": 0.8, "type": "addition"}]}
{"reactant": "Nc1ccccc1.O=C=CCO", "reactions_kcal_mol": [{"product": "N=C1C=CC=CC1C(=O)CCO", "barrier": 37.2, "reaction_energy": -2.5, "error": 0.8, "type": "addition"}, {"product": "NC1(C(=C=O)CO)C=CCC=C1", "barrier": 53.6, "reaction_energy": 14.3, "error": 0.9, "type": "addition"}, {"product": "NC1=CC(C(=C=O)CO)C=CC1", "barrier": 59.5, "reaction_energy": 10.2, "error": 0.8, "type": "addition"}, {"product": "NC1(C(=O)/C=C/O)C=CC=CC1", "barrier": 62.1, "reaction_energy": 2.7, "error": 2.2, "type": "addition"}]}
{"reactant": "CC(=O)C=C=O.Nc1ccccc1", "reactions_kcal_mol": [{"product": "CC(=O)/C=C(\\O)Nc1ccccc1", "barrier": 24.1, "reaction_energy": -12.6, "error": 0.9, "type": "addition"}]}
{"reactant": "Nc1ccccc1.O=C=Cc1ccncc1", "reactions_kcal_mol": [{"product": "N[C@]12C=CC=C[C@H]1C(=O)C=C1C=CN=C[C@@H]12", "barrier": 31.2, "reaction_energy": 13.7, "error": 1.1, "type": "[4+2] cycloaddition"}, {"product": "N=C1C=CC=C[C@H]1[C@H]1CN=CC=C1C=C=O", "barrier": 64.4, "reaction_energy": 32.9, "error": 2.3, "type": "addition"}, {"product": "Nc1ccccc1C(C=O)c1ccncc1", "barrier": 76.1, "reaction_energy": -21.4, "error": 2.3, "type": "addition"}]}
{"reactant": "Nc1ccccc1.O=C=CCl", "reactions_kcal_mol": [{"product": "N=C1C=CC=CC1C(=O)CCl", "barrier": 24.2, "reaction_energy": -7.6, "error": 0.8, "type": "addition"}, {"product": "N[C@@]12C=C[C@@H](C=C1)C(=O)[C@H]2Cl", "barrier": 29.9, "reaction_energy": -8.7, "error": 0.9, "type": "[4+2] cycloaddition"}, {"product": "O=C(CCl)Nc1ccccc1", "barrier": 30.4, "reaction_energy": -47.2, "error": 0.8, "type": "addition"}, {"product": "NC1=C[C@H]2C=C[C@@H]1O/C2=C\\Cl", "barrier": 32.0, "reaction_energy": 10.8, "error": 0.8, "type": "[4+2] cycloaddition"}, {"product": "N[C@@]12C=C[C@@H](C=C1)O/C2=C\\Cl", "barrier": 34.3, "reaction_energy": 15.1, "error": 0.8, "type": "[4+2] cycloaddition"}, {"product": "NC1=C[C@H]2C=C[C@@H]1C(=O)[C@@H]2Cl", "barrier": 34.8, "reaction_energy": -12.5, "error": 2.2, "type": "[4+2] cycloaddition"}, {"product": "NC1=C[C@H]2C=C[C@@H]1[C@H](Cl)C2=O", "barrier": 38.6, "reaction_energy": -12.7, "error": 0.8, "type": "[4+2] cycloaddition"}]}
{"reactant": "N#CC=C=O.Nc1ccccc1", "reactions_kcal_mol": [{"product": "N#C/C=C(/[O-])[NH2+]c1ccccc1", "barrier": -6.1, "reaction_energy": -7.6, "error": 0.8, "type": "addition"}, {"product": "N#CC#C[O-].[NH2+]=C1C=CC=CC1", "barrier": 37.4, "reaction_energy": 35.7, "error": 0.8, "type": "hydrogen transfer between molecules"}, {"product": "N#CCC(=O)C1C=CC=CC1=N", "barrier": 46.3, "reaction_energy": 0.0, "error": 0.8, "type": "addition"}]}